Computed reactions and their energies (electronic energies, gas phase; products apart; machine-learned potential, ±2 kJ/mol)

C[C@@H]1C(=C=S)N[C@H]1N

| product | reaction energy (kJ/mol) |
|---|---|
| CC(C=N)C(N)=C=S | -38 |
| CC(C=N)C(=N)C=S | -71 |
| CC1C=NC1=C=S.N | 80 |

* * *

C#CCC(C)/N=C/C

| product | reaction energy (kJ/mol) |
|---|---|
| C=C=CC(C)/N=C/C | 2 |
| C[C@@H]1C=C=C[C@H](C)N1 | 52 |
| C[C@@H]1C=C=C[C@@H](C)N1 | 56 |
| C=C/N=C/C.C=C=C | 102 |
| C#CCC=C.CC=N | 103 |
| C#CCC(C)NC=C | 20 |

* * *

CCC/C=C(\S)OCC

| product | reaction energy (kJ/mol) |
|---|---|
| CCCC=C=S.CCO | 81 |
| C=C.CCCCC(=O)S | 0 |
| CCCCC(=S)OCC | -67 |
| C=CC(=S)OCC.CC | 25 |